Isomers by computed energy, kJ/mol (gas phase, no zero-point energy; best shapes found)

| isomer | energy |
|---|---|
| NC(=O)CS(N)(=O)=O | 0 |
| N=C(O)CS(N)(=O)=O | 55 ± 2 |
| N/C(O)=C\S(N)(=O)=O | 72 ± 2 |
| N=S(=O)(O)CC(N)=O | 105 ± 2 |
| NC(=O)C=S(N)(=O)O | 155 ± 2 |
| NS1(=O)(O)CC(=O)N1 | 239 ± 2 |

| isomer | energy |
|---|---|
| Cc1nc(O)cs1 | 0 |
| CC(O)(C#N)C=S | 116 ± 2 |
| CC(=N)C(O)=C=S | 163 ± 2 |
| C=C=N/C(O)=C/S | 201 ± 2 |
| C=C=N/C(O)=C\S | 213 ± 2 |
| CC1=NC1(O)C=S | 217 ± 2 |

| isomer | energy |
|---|---|
| O=CNC1CON1C(=O)O | 0 |
| NC1CON1C(=O)OC=O | 39 ± 3 |
| O=C(O)N1OCC1/N=C/O | 40 ± 3 |
| O=C1O[C@@H](O)N[C@H]2CON12 | 66 ± 3 |
| O/C1=N\OC/C=N/C(O)O1 | 217 ± 3 |

| isomer | energy |
|---|---|
| CCC(N)(SC)C(=S)OC | 0 |
| CC[C@@]1(N)SC[C@@]1(S)OC | 28 ± 3 |
| CCC(=N)C(S)(CS)OC | 45 ± 3 |

| isomer | energy |
|---|---|
| C/N=C(N)/C(Br)=N/C | 0 |
| C/N=C/[C-](Br)[N+](C)=N | 207 ± 2 |
| CN=C=C(Br)N(C)N | 224 ± 2 |
| C/N=C(\Br)[C]N(C)N | 253 ± 2 |

| isomer | energy |
|---|---|
| O=C1C=CC([O-])(O)C(c2ccncc2)=C1 | 0 |
| O=C1C=CC([O-])=CC1(O)c1ccncc1 | 15 ± 4 |
| O=C1C=CC([O-])=C/C1=C1\C=CN=CC1O | 50 ± 9 |
| O=C1C=CC(=O)C(C2(O)C=C[N-]C=C2)=C1 | 111 ± 9 |
| O=C1C=CC(=O)C(C2=CC(O)[N-]C=C2)=C1 | 112 ± 9 |